Calculated reactions (gas phase, no zero-point energy; reactants and products apart; machine-learned potential, ±2 kJ/mol)

CC(C=[CH2:4])=[CH2:3].O[CH:2]=[CH2:1]>>CC1=C[CH2:4][CH:2](O)[CH2:1][CH2:3]1
formed C1-C3, C2-C4
ΔE = -176 kJ/mol; activation energy 115 kJ/mol

C(=[CH2:1])[OH:2].C=C(C)[CH:3]=[CH2:4]>>C=C(C)[CH:3]([CH2:1]C=[O:2])[CH3:4]
broken O2-H5; formed C1-C3, H5-C4
ΔE = -122 kJ/mol; activation energy 123 kJ/mol

C(=[CH2:1])[OH:2].C=C[C:4](C)=[CH2:3]>>C=C[C:4](C)([CH2:1]C=[O:2])[CH3:3]
broken O2-H5; formed C1-C4, H5-C3
ΔE = -112 kJ/mol; activation energy 123 kJ/mol

C=C(C)[CH:2]=[CH2:3].C=C[OH:1]>>C=C[O:1][CH:2](C(=C)C)[CH3:3]
broken O1-H4; formed O1-C2, H4-C3
ΔE = -58 kJ/mol; activation energy 210 kJ/mol

CC(C=[CH2:4])=[CH2:3].O/[CH:2]=[CH:1]\Br>>CC1=C[CH2:4][C@H:2](O)[C@H:1](Br)[CH2:3]1
formed C1-C3, C2-C4
ΔE = -187 kJ/mol; activation energy 134 kJ/mol

CC(C=[CH2:4])=[CH2:3].O/[CH:2]=[CH:1]\Br>>CC1=C[CH2:4][C@@H:1](Br)[C@@H:2](O)[CH2:3]1
formed C1-C4, C2-C3
ΔE = -187 kJ/mol; activation energy 135 kJ/mol

Br/[CH:1]=C\[OH:2].C=C[C:4](C)=[CH2:3]>>C=C[C:4](C)([CH:1](Br)C=[O:2])[CH3:3]
broken O2-H5; formed C1-C4, H5-C3
ΔE = -110 kJ/mol; activation energy 138 kJ/mol

Br/C=C\[OH:1].C=C[C:3](C)=[CH2:2]>>C=C[C:3](C)([O:1]/C=C\Br)[CH3:2]
broken O1-H4; formed O1-C3, H4-C2
ΔE = -45 kJ/mol; activation energy 188 kJ/mol

CS(/C=[CH:1]\O)=[O:2].C[SH:3]>>C[S+]([CH-][CH:1](O)[S:3]C)[OH:2]
broken S3-H4; formed C1-S3, O2-H4
ΔE = 41 kJ/mol; activation energy 132 kJ/mol

CS(/C=[CH:1]\O)=[O:2].S[CH3:3]>>C[S+]([CH-][CH:1](O)[CH2:3]S)[OH:2]
broken C3-H4; formed C1-C3, O2-H4
ΔE = 36 kJ/mol; activation energy 305 kJ/mol

C[SH:3].O/[CH:2]=[CH:1]/Br>>C[S:3][CH:2](O)[CH2:1]Br
broken S3-H4; formed C1-H4, C2-S3
ΔE = -111 kJ/mol; activation energy 188 kJ/mol

Br/[CH:1]=C/[OH:2].C[SH:3]>>C[S:3][CH:1](Br)[CH-][OH2+:2]
broken S3-H4; formed C1-S3, O2-H4
ΔE = 221 kJ/mol; activation energy 235 kJ/mol

C[C:2](=O)[O:1]/C=C/O.C[SH:3]>>C[C:2](=O)[S:3]C.O/C=C/[OH:1]
broken O1-C2, S3-H4; formed O1-H4, C2-S3
ΔE = 15 kJ/mol; activation energy 170 kJ/mol

C[SH:3].NC/[CH:1]=[CH:2]\O>>C[S:3][CH:2](O)[CH2:1]CN
broken S3-H4; formed C1-H4, C2-S3
ΔE = -73 kJ/mol; activation energy 209 kJ/mol

C[SH:3].NC/[CH:1]=[CH:2]\O>>C[S:3][CH:1](CN)[CH2:2]O
broken S3-H4; formed C1-S3, C2-H4
ΔE = -67 kJ/mol; activation energy 294 kJ/mol

NC/[CH:1]=[CH:2]\O.S[CH3:3]>>NC[CH2:1][CH:2](O)[CH2:3]S
broken C3-H4; formed C1-H4, C2-C3
ΔE = -91 kJ/mol; activation energy 407 kJ/mol

C[C:2]#C/C=[CH:1]/O.C[SH:3]>>C[CH:2]=C=C[CH:1](O)[S:3]C
broken S3-H4; formed C1-S3, C2-H4
ΔE = -71 kJ/mol; activation energy 151 kJ/mol

C[C:2]#C/C=[CH:1]/O.C[SH:3]>>C[C:2](=C=C[CH2:1]O)[S:3]C
broken S3-H4; formed C1-H4, C2-S3
ΔE = -75 kJ/mol; activation energy 190 kJ/mol

C[C:2]#[C:1]/C=C/O.C[SH:3]>>C/[C:2](=[CH:1]\C=C\O)[S:3]C
broken S3-H4; formed C1-H4, C2-S3
ΔE = -146 kJ/mol; activation energy 216 kJ/mol

C[SH:3].NC(/C=[CH:1]/O)=[O:2]>>C[S:3][CH:1](O)/C=C(/N)[OH:2]
broken S3-H4; formed C1-S3, O2-H4
ΔE = 4 kJ/mol; activation energy 85 kJ/mol

C[SH:3].O=[C:1](/C=C/O)[NH2:2]>>C[S:3][C:1](=O)/C=C/O.[NH3:2]
broken C1-N2, S3-H4; formed C1-S3, N2-H4
ΔE = 4 kJ/mol; activation energy 172 kJ/mol

C[SH:3].NC(=O)/[CH:1]=[CH:2]/O>>C[S:3][CH:2](O)[CH2:1]C(N)=O
broken S3-H4; formed C1-H4, C2-S3
ΔE = -83 kJ/mol; activation energy 183 kJ/mol

NC(=O)/[CH:1]=[CH:2]/O.S[CH3:3]>>NC(=O)[CH2:1][CH:2](O)[CH2:3]S
broken C3-H4; formed C1-H4, C2-C3
ΔE = -101 kJ/mol; activation energy 338 kJ/mol